Isomers, calculated energies in kJ/mol (gas phase, electronic energies; best shapes found; machine-learned potential, ±2 kJ/mol)

C[C@H]1[C@@H](O)CCP1Br  0
C[C@H]1CC[C@H](O)P1Br  14
C[C@H](Br)P1CC[C@@H]1O  151